Computed reactant, transition state and product (gas phase, no zero-point energy; ±0.5 kcal/mol)

C=C(SN)C(N)=O → C=C(SN)C(=N)O ([1,3] hydrogen shift)

Start (Å)
C 0.275 -0.250 -1.193
C 0.094 0.028 0.101
S 0.049 1.642 0.807
N 0.199 2.581 -0.607
C -0.068 -0.996 1.178
N -0.312 -2.278 0.785
O 0.035 -0.679 2.348
H 0.339 -1.273 -1.535
H 0.390 0.544 -1.914
H 1.035 3.144 -0.570
H -0.608 3.177 -0.721
H -0.689 -2.457 -0.126
H -0.549 -2.918 1.522

Saddle point (Å), 46.0 kcal/mol above the start
C 0.967 -0.677 -0.698
C 0.004 0.002 -0.069
S -0.756 -0.450 1.454
N 0.122 -1.861 1.811
C -0.558 1.248 -0.610
N -0.155 2.011 -1.590
O -1.622 1.783 -0.117
H 1.353 -0.321 -1.642
H 1.359 -1.591 -0.281
H 0.629 -1.756 2.679
H -0.492 -2.659 1.865
H 0.685 1.875 -2.127
H -1.242 2.582 -1.094

Product (Å), 12.1 kcal/mol from the start
C 0.882 -0.746 -0.829
C 0.022 0.032 -0.166
S -0.641 -0.322 1.431
N 0.189 -1.757 1.795
C -0.469 1.314 -0.735
N 0.113 2.085 -1.554
O -1.690 1.639 -0.259
H 1.210 -0.469 -1.820
H 1.245 -1.663 -0.393
H 0.758 -1.645 2.620
H -0.456 -2.523 1.918
H 1.035 1.736 -1.787
H -1.900 2.501 -0.641

Bond lengths, start to saddle to product (Å; atoms in order): N6-H13 1.00, 1.32, 2.25; O7-H13 2.46, 1.32, 0.97